Calculated reactions (gas phase, no zero-point energy; reactants and products apart; closed-shell steps only; ±0.6 kcal/mol)

CC/C(N)=[N:1]\[BH:2]C[SH:3] → CC/C(N)=[NH+:1]\[BH-:2]1C[S:3]1 (rearrangement): broken S3–H4; formed N1–H4, B2–S3; Ea = 27 kcal/mol   energy change 0 kcal/mol

CC/C([NH2:1])=[N:2]\BCS → CCC(=[NH:1])[NH:2]BCS ([1,3] hydrogen shift): broken N1–H3; formed N2–H3; Ea = 41 kcal/mol   energy change -6 kcal/mol

CC/[C:1](N)=N\[BH:2][CH2:3][SH:4] → CC[CH:1](N)N=[BH:2].[CH2:3]=[S:4] (fragmentation): broken B2–C3, S4–H5; formed C1–H5; Ea = 52 kcal/mol   energy change 46 kcal/mol

CC/[C:1](N)=N\[BH:2][CH2:3][SH:4] → CC[C:1](N)(N=[BH:2])[S:4][CH3:3] (rearrangement): broken B2–C3, S4–H5; formed C1–S4, C3–H5; Ea = 64 kcal/mol   energy change 17 kcal/mol

CO[C@H]1[C@@H](C)C[NH:1][C@@H:2]1[NH2:3] → CO[C@@H]([C@@H](C)C[NH2:1])[CH:2]=[NH:3] (rearrangement): broken N1–C2, N3–H4; formed N1–H4; Ea = 50 kcal/mol   energy change 9 kcal/mol

CO[C@H]1[C@@H](C)C[NH:1][C@@H:2]1[NH2:3] → CO[C@H]1[C@@H](C)C[N:1]=[CH:2]1.[NH3:3] (loss of ammonia): broken N1–H4, C2–N3; formed N3–H4; Ea = 60 kcal/mol   energy change 10 kcal/mol

N#Cc1cc[c:2](CC(=O)O[OH:1])[cH:3]c1 → N#CC1=C[CH2:3][C:2]2(C=C1)CC(=O)O[O:1]2 (rearrangement): broken O1–H4; formed O1–C2, C3–H4; Ea = 84 kcal/mol   energy change 24 kcal/mol

N#Cc1cc[c:2](CC(=O)O[OH:1])[cH:3]c1 → N#CC1=C[C@@H:3]2[O:1]OC(=O)C[C@H:2]2C=C1 (rearrangement): broken O1–H4; formed O1–C3, C2–H4; Ea = 84 kcal/mol   energy change 31 kcal/mol

CC(=[O:1])[O:2][OH:3].[SH2:4] → CC([OH:1])=[O:2].[O:3]=[SH2:4] (exchange): broken O2–O3, O3–H5; formed O1–H5, O3–S4; Ea = 22 kcal/mol   energy change -28 kcal/mol

C[C:1](OO)=[O:2].[SH2:3] → C[C:1](OO)([OH:2])[SH:3] (addition): broken S3–H4; formed C1–S3, O2–H4; Ea = 42 kcal/mol   energy change 5 kcal/mol

C[C:1](=O)[O:2]O.[SH2:3] → C[C:1](=O)[SH:3].O[OH:2] (exchange): broken C1–O2, S3–H4; formed C1–S3, O2–H4; Ea = 44 kcal/mol   energy change 11 kcal/mol